Calculated relative energies of isomers, kJ/mol (electronic energies, gas phase; best shapes found; machine-learned potential)

isomer,energy
C=C1C=C[C@@H](C)[C@@H](C)O1,0
C=C1CC=C(C)OC1C,6 ± 2
C/C=C\C/C=C\C(C)=O,29 ± 2
CC1=C[C@H]2C[C@H]2[C@@H](C)O1,30 ± 2
CC1=CCC=CC(C)O1,37 ± 2
C[C@@H]1C=CC=C[C@@H](C)O1,38 ± 2

---

isomer,energy
C=NC1(C)CCC(C)(C)C1,0
C=NCC1(C)CCC1(C)C,80 ± 3
[CH2-][NH+]1CC2(C)CCC2(C)C1,280 ± 3

---

isomer,energy
NC(=O)CC(=O)/N=C\B(O)O,0
NC(=O)CC1(O)N=CB(O)O1,9 ± 3
N=CB(O)OC(=O)CC(N)=O,17 ± 3

---

isomer,energy
CNCC1(S)CCC=NC1,0
CN1CC2(S)CCCN1C2,55 ± 3
CCCN1CC(=S)CN1C,119 ± 3
CN1CCCC(=S)CN1C,121 ± 3

---

isomer,energy
NCC1=CCCC1=S,0
C1=C2CNSC2CC1,38 ± 2
SNCC1=CCC=C1,80 ± 2
C1C[C@H]2SN3C[C@]23C1,137 ± 2

---

isomer,energy
CC(=O)C1(C=O)CC=C1C,0
C=C/C(C)=C(\C=O)C(=C)O,10 ± 2
C=C(O)C1(C=O)CC=C1C,40 ± 2
C[C@]1(O)[C@]2(C)C=C[C@]12C=O,102 ± 2

---

isomer,energy
C=C(F)C1=NCC=C1,0
C=C(F)C1=NC=CC1,3 ± 2
C=C(F)C1=N[C@H]2C[C@@H]12,195 ± 2
C=C(F)C1=CC2CN12,221 ± 2

---

isomer,energy
CC1=CN=CCCC1,0
C=C/N=C/C1(C)CC1,90 ± 2
C/C=N/[C@H]1[C@@H]2C[C@]21C,166 ± 2

---

isomer,energy
[N-]=[N+]=NC(=O)c1ccc(C(=O)O)cc1,0
O=C(O)c1ccc(-c2nnno2)cc1,57 ± 4
[N-]=[N+]=NC1C=C(C(=O)O)C=CC1=C=O,208 ± 4

---

isomer,energy
CS(=O)(=O)CC1=NC[SiH2]O1,0
CS(=O)(=O)CC(=O)/N=C\[SiH3],176 ± 3
CS(=O)(O)=CC(=O)/N=C\[SiH3],298 ± 3
C=S(C)(=O)OC([SiH3])N=C=O,342 ± 3
C=S(=O)(O)CC(=O)/N=C\[SiH3],359 ± 3
C=S1(=O)CC(O)(/N=C\[SiH3])O1,424 ± 3